Calculated reaction path (gas phase, no zero-point energy; machine-learned potential, ±0.6 kcal/mol)

CSC(=O)O[C@]12C[C@H]1CO2 → C=CCC(=O)OC(=O)SC

18
reactant, positions in Å
C -2.53 2.11 2.15
S -1.48 0.68 2.44
C -0.75 0.60 0.84
O -0.97 1.34 -0.08
O 0.11 -0.45 0.82
C 0.78 -0.63 -0.37
C 0.19 -1.00 -1.67
C 1.28 -1.87 -1.04
C 2.59 -1.11 -1.14
O 2.00 0.07 -0.52
H -3.28 1.88 1.39
H -3.02 2.32 3.10
H -1.94 2.96 1.84
H 0.40 -0.40 -2.54
H -0.80 -1.43 -1.61
H 1.14 -2.91 -0.80
H 2.96 -0.89 -2.14
H 3.38 -1.51 -0.51

18
transition state, 32 kcal/mol above the reactant
C -2.90 1.96 1.85
S -1.50 0.95 2.35
C -0.72 0.86 0.80
O -1.09 1.32 -0.24
O 0.47 0.17 0.96
C 1.07 -0.31 -0.14
C 0.42 -0.87 -1.34
C 1.36 -2.04 -1.35
C 2.67 -1.43 -1.17
O 2.37 -0.29 -0.07
H -3.49 1.44 1.10
H -3.50 2.10 2.75
H -2.56 2.92 1.48
H 0.51 -0.20 -2.20
H -0.63 -1.10 -1.17
H 1.11 -2.88 -0.71
H 3.04 -0.83 -2.00
H 3.45 -2.02 -0.72

18
product, -43 kcal/mol relative to the reactant
C -3.19 2.13 1.12
S -1.96 1.32 2.16
C -0.74 1.06 0.94
O -0.82 1.35 -0.22
O 0.35 0.50 1.53
C 1.34 -0.17 0.79
C 0.87 -0.94 -0.41
C 1.90 -1.92 -0.87
C 2.34 -1.98 -2.13
O 2.44 -0.16 1.23
H -3.47 1.47 0.30
H -4.05 2.32 1.76
H -2.80 3.06 0.73
H 0.62 -0.23 -1.20
H -0.06 -1.44 -0.14
H 2.29 -2.61 -0.13
H 1.98 -1.29 -2.88
H 3.07 -2.71 -2.43

Bond lengths, start to saddle to product (Å; atoms in order): C6–C8 1.49, 2.13, 2.48; C9–O10 1.46, 1.62, 3.82


CC1(F)CCC[SiH2]C1 → C=C(C)CCC[SiH2]F

21
reactant, positions in Å
C -1.73 0.67 1.69
C -0.85 0.25 0.54
F -1.73 -0.19 -0.49
C 0.02 -0.95 0.91
C 1.26 -1.19 0.05
C 1.00 -0.99 -1.45
Si 0.67 0.84 -1.71
C -0.06 1.40 -0.06
H -2.45 1.42 1.36
H -1.13 1.10 2.49
H -2.28 -0.19 2.09
H 0.32 -0.85 1.96
H -0.64 -1.82 0.87
H 1.63 -2.19 0.25
H 2.05 -0.51 0.37
H 1.86 -1.31 -2.03
H 0.15 -1.58 -1.77
H 1.94 1.56 -1.95
H -0.24 1.12 -2.84
H -0.70 2.27 -0.18
H 0.75 1.68 0.62

21
transition state, 30 kcal/mol above the reactant
C -1.89 0.71 1.42
C -0.59 0.43 0.77
F -1.37 -0.02 -0.92
C 0.06 -0.90 1.04
C 1.29 -1.20 0.18
C 1.02 -1.02 -1.33
Si 0.22 0.65 -1.65
C 0.21 1.46 0.21
H -2.39 1.54 0.94
H -1.68 0.98 2.46
H -2.54 -0.16 1.42
H 0.34 -0.89 2.10
H -0.70 -1.67 0.93
H 1.61 -2.21 0.40
H 2.11 -0.55 0.48
H 1.96 -1.13 -1.87
H 0.35 -1.80 -1.67
H 1.37 1.56 -2.03
H -0.59 0.86 -2.87
H -0.22 2.46 0.25
H 1.26 1.43 0.45

21
product, -20 kcal/mol relative to the reactant
C -1.74 0.76 1.67
C -0.34 0.64 1.16
F -1.59 0.33 -1.61
C 0.19 -0.78 1.09
C 1.31 -1.04 0.09
C 0.83 -1.17 -1.36
Si -0.11 0.20 -2.20
C 0.38 1.71 0.83
H -2.04 1.80 1.78
H -1.85 0.26 2.63
H -2.44 0.28 0.97
H 0.52 -1.05 2.09
H -0.65 -1.45 0.86
H 1.81 -1.97 0.36
H 2.07 -0.26 0.16
H 1.68 -1.36 -2.02
H 0.20 -2.06 -1.45
H 0.55 1.51 -2.11
H -0.27 -0.17 -3.62
H -0.04 2.70 0.92
H 1.39 1.65 0.46

Changing bonds at start, saddle and product (Å; atoms numbered as listed): C2–F3 1.42, 1.91, 3.05; Si7–C8 1.89, 2.03, 3.42; F3–Si7 2.88, 1.87, 1.60


C=NC(=S)[C@H]1C=C[C@@H]1O → C=NC(=S)/C=C/C=C/O (ring opening)

16
reactant, positions in Å
C -2.12 1.84 -0.59
N -1.17 1.31 0.05
C -1.23 -0.02 0.45
S -2.40 -0.58 1.45
C -0.05 -0.83 0.03
C 0.63 -0.52 -1.30
C 1.83 -0.26 -0.76
C 1.34 -0.39 0.66
O 2.01 -1.34 1.43
H -2.06 2.89 -0.85
H -3.00 1.27 -0.89
H -0.23 -1.88 0.22
H 0.25 -0.51 -2.31
H 2.80 -0.01 -1.16
H 1.25 0.57 1.18
H 1.66 -1.32 2.32

16
transition state, 20 kcal/mol above the reactant
C -2.57 1.63 -0.97
N -1.52 1.37 -0.30
C -1.40 0.11 0.30
S -2.48 -0.44 1.41
C -0.19 -0.61 -0.05
C 0.75 -0.16 -1.06
C 1.98 -0.41 -0.53
C 1.72 -0.52 0.88
O 2.37 -1.46 1.60
H -2.67 2.62 -1.40
H -3.36 0.90 -1.13
H -0.18 -1.65 0.22
H 0.51 0.31 -2.00
H 2.95 -0.52 -0.99
H 1.35 0.33 1.42
H 2.26 -1.28 2.54

16
product, -15 kcal/mol relative to the reactant
C -2.69 1.49 -1.73
N -1.85 1.53 -0.77
C -1.84 0.50 0.17
S -3.18 0.11 1.03
C -0.57 -0.17 0.37
C 0.56 0.18 -0.27
C 1.87 -0.42 -0.07
C 2.22 -1.04 1.06
O 3.44 -1.61 1.20
H -2.71 2.32 -2.43
H -3.38 0.67 -1.86
H -0.59 -0.99 1.07
H 0.51 0.99 -1.00
H 2.60 -0.34 -0.86
H 1.56 -1.09 1.92
H 3.56 -1.90 2.10

Changing bonds at start, saddle and product (Å; atoms numbered as listed): C5–C8 1.59, 2.12, 3.01